Easiest reactions found, calculated (gas phase, no zero-point energy; products apart)

**BC1=NCC=C1CCl**
- BC1=C(CCl)CC=N1: barrier 110 ± 2 kJ/mol, energy change -12 ± 2 kJ/mol  ([1,5] hydrogen shift)
- Bc1[nH]ccc1CCl: barrier 118 ± 3 kJ/mol, energy change -116 ± 2 kJ/mol  ([1,5] hydrogen shift)
- BC1=NC=CC1=C.Cl: barrier 248 ± 2 kJ/mol, energy change 56 ± 2 kJ/mol  (loss of hydrogen chloride)

**CC1(OC=N)CCS1**
- CC1=CCS1.NC=O: barrier 182 ± 2 kJ/mol, energy change 25 ± 2 kJ/mol
- C=C1CCS1.NC=O: barrier 187 ± 2 kJ/mol, energy change 27 ± 2 kJ/mol
- CC(=O)CCSC=N: barrier 216 ± 2 kJ/mol, energy change -43 ± 2 kJ/mol
- C=C(CCS)OC=N: barrier 232 ± 9 kJ/mol, energy change 26 ± 2 kJ/mol
- C/C(=C\CS)OC=N: barrier 260 ± 9 kJ/mol, energy change 23 ± 2 kJ/mol
- C=C.CC(=S)OC=N: barrier 298 ± 2 kJ/mol, energy change 95 ± 2 kJ/mol  (retro-[2+2] cycloaddition)

**CC(=S)[C@@H]1[C@@H](C)C[C@@H]1N**
- C/C(S)=C\C(C)CC=N: barrier 115 ± 3 kJ/mol, energy change -8 ± 3 kJ/mol
- C=CCC(N)/C=C(\C)S: barrier 179 ± 3 kJ/mol, energy change 20 ± 3 kJ/mol
- C/C=C/C(C)=S.C=CN: barrier 189 ± 9 kJ/mol, energy change 63 ± 3 kJ/mol  (retro-[2+2] cycloaddition)
- C/C(S)=C1\[C@@H](C)C[C@@H]1N: barrier 250 ± 3 kJ/mol, energy change 9 ± 3 kJ/mol  ([1,3] hydrogen shift)